Calculated barriers (electronic energies, gas phase; relative to separate molecules)

reaction, barrier (kcal/mol)
C=C1C=NC1S >> C=C=C/N=C/S  34.8 ± 0.4
C=C1C=NC1S >> C=C(C=N)C=S  38.1 ± 0.4
C=C1C=NC1S >> C[C@@]12C=N[C@@H]1S2  54.2 ± 2.1
C=C1C=NC1S >> SCC1=CN=C1  69.0 ± 2.0
C=C1C=NC1S >> C=C1CN2SC12  69.1 ± 2.0
C=C1C=NC1S >> C=C/C=N\C=S  69.7 ± 0.5
SC12C=C1CCN2 >> C=C1CCNC1=S  14.5 ± 0.5
SC12C=C1CCN2 >> NCCC1=CC1=S  50.6 ± 0.5
SC12C=C1CCN2 >> C1=C2C=C2NC1.S  51.5 ± 0.6
C/C=C1\C=CCC(N)O1 >> CCC(=O)/C=C\CC=N  43.6 ± 0.6
C/C=C1\C=CCC(N)O1 >> C=CC1=CCCC(N)O1  82.5 ± 0.6
BrC1C2=C1S2.S=CCl >> ClC1S[S+]2[C-]3C(Br)C312  10.9 ± 0.6
C[C@@H]([C@@H](N)[SiH3])C(C)(C)C >> C[C@@H]([C@@H]([NH3+])[SiH2-])C(C)(C)C  54.4 ± 0.6
C[C@@H]([C@@H](N)[SiH3])C(C)(C)C >> CCC(C)(C)C.N=C[SiH3]  100.1 ± 0.6
CC1=C=C(C#CO)OCC1=N >> CC1=CC(=C=C=O)OCC1=N  24.6 ± 0.8
CC1=C=C(C#CO)OCC1=N >> CC1=C2C3=C=C(O)NC12CO3  46.0 ± 0.8
CC1=C=C(C#CO)OCC1=N >> CC(=C=C=C=C=O)C(=N)CO  46.6 ± 0.8
C/N=C(/C)[C@@]1(Cl)C[C@@H]1S >> C=N/C(C)=C(/Cl)CCS  51.4 ± 2.1
C=C1CC(=C)C1.C[C@@H](N)[C@@H](O)Br >> Br.C=C1C=C(C)C1.CC(N)C=O  37.2 ± 0.9
C=C1CC(=C)C1.C[C@@H](N)[C@@H](O)Br >> C=C1CC(C[C@](O)(Br)[C@@H](C)N)C1  87.3 ± 0.8